Calculated reactions, lowest barriers found (gas phase, electronic energies; relative to separate molecules; products apart, ions in contact; closed-shell steps only; machine-learned potential)

reaction, barrier, reaction energy (kcal/mol)
S=C1OC2C=CN=C12 -> O=C1SC12C=CC=N2 | 12.6 ± 0.6 | -32.9 ± 0.6
S=C1OC2C=CN=C12 -> O=C/C=C\N=C=C=S | 38.9 ± 2.1 | 8.1 ± 2.1
S=C1OC2C=CN=C12 -> S=C1OC2=CC=NC12 | 41.5 ± 0.6 | 3.7 ± 0.6
S=C1OC2C=CN=C12 -> S=C1OC2=C1N=CC2 | 48.1 ± 0.6 | 16.0 ± 0.6
S=C1OC2C=CN=C12 -> S=C1O[C@@H]2[C@H]3C=N[C@]132 | 53.0 ± 2.1 | 35.7 ± 0.6
CBC1=C(O)S1.CC(C)=C(F)Cl -> CB(C1=C(O)S1)C(C)(C)C(F)Cl | 15.5 ± 0.8 | -32.5 ± 0.9
CBC1=C(O)S1.CC(C)=C(F)Cl -> C=C(C)C(F)(Cl)C12[BH-](C)[S+]1C2O | 31.2 ± 0.8 | -43.8 ± 0.9
C[C@@]12SC(Cl)=C1[C@@H]2Cl -> CC1=C(C(=S)Cl)C1Cl | 23.0 ± 0.6 | -29.2 ± 0.6
C[C@@]12SC(Cl)=C1[C@@H]2Cl -> C=C1SC(Cl)=CC1Cl | 45.5 ± 0.6 | -64.5 ± 0.6
FC1=NNCO1.[C-]#[N+]CC=N -> C=CN.N#CN1COC(F)=N1 | 38.3 ± 0.8 | -8.7 ± 0.8
CCC(C)=C1CCC1 -> CC[C@@]1(C)[C@@H]2CC[C@@H]21 | 76.2 ± 2.0 | 9.2 ± 0.3
CCC(C)=C1CCC1 -> C.C=C(C)C1=CCC1 | 80.6 ± 2.0 | 17.9 ± 0.3
O=C(O)CCF.[CH2-][S+](C)C -> C[S+](C)C.[O-]/C(O)=C\CF | 15.3 ± 0.8 | 2.6 ± 0.7